Easiest reactions found, calculated (electronic energies, gas phase; reactants and products apart; machine-learned potential, ±3 kJ/mol)

product, reaction energy, barrier (kJ/mol)

From C/C=C/C(=O)P.C=C(OC)SC
C/C=C/C(=P)OCC(OC)SC	-34	166  (addition)
C=C(OC)SCC(C)/C=C(\O)P	-35	214  (addition)
CC/C=C(/P)O/C=C(\OC)SC	5	233  (addition)
C/C=C/C(=O)PC[C]SC.CO	132	259
From C1CN2NC12.CNCC(N)=O
C1CN2NC12.CNCC(=N)O	51	128  (hydrogen shift, carried by another molecule)
From C[Si](C)(CC#CF)C(N)F
C=C=C(F)[Si](C)(C)C(N)F	-52	184  ([1,3] shift of a group)
C[Si](C)(C=N)C/C(F)=C/F	-96	215
C=C1[C@@H](F)N[C@H](F)[Si]1(C)C	-171	307
C[Si]1(C)CC=C(F)NC1F	-196	307